Loss of acetic acid, calculated (gas phase, no zero-point energy; products apart; closed-shell steps only; ±1.8 kJ/mol)

barrier, reaction energy in kJ/mol
- C=CC(C#N)OC(C)=O → C=C=CC#N.CC(=O)O: 274, 87
- C=CC(S)OC(C)=O → C=CC=S.CC(=O)O: 109, 40
- C=CC(OC(C)=O)C(C)=O → C=C=CC(C)=O.CC(=O)O: 278, 92
- C=C[C@H](OC(C)=O)[C@@H]1CO1 → C=C/C=C1\CO1.CC(=O)O: 255, 73
- C=CC(F)OC(C)=O → C=C=CF.CC(=O)O: 281, 147
- C=C(/C=C/CO)OC(C)=O → C=C=C=CCO.CC(=O)O: 295, 147
- C=C(/C=C/CC)OC(C)=O → C=C=C=CCC.CC(=O)O: 286, 145
- C=CC(CC(=O)O)OC(C)=O → C=C/C=C/C(=O)O.CC(=O)O: 177, 39
- C=CC(OC(C)=O)C(F)(F)F → C=C=CC(F)(F)F.CC(=O)O: 283, 104